Reactions found by calculation (electronic energies, gas phase; relative to separate molecules; closed-shell steps only; from a machine-learned potential, ±3 kJ/mol)

CN[CH:2]=[S:3].C[C@@H](Br)[C@@H:1](C)Br>>CN[C@H:2]([C@:1](C)(Br)[C@@H](C)Br)[SH:3]
broken C1–H4; formed C1–C2, H4–S3
Ea = 283 kJ/mol; ΔE +2 kJ/mol